Computed activation energies (electronic energies, gas phase; relative to separate molecules; closed-shell steps only; from a machine-learned potential)

**C/C(P)=C(\Cl)C=O**
→ CC(=P)/C(Cl)=C\O: activation energy 88 ± 2 kJ/mol
→ CC1POC=C1Cl: activation energy 179 ± 2 kJ/mol
→ C[C@H]1P[C@]1(Cl)C=O: activation energy 188 ± 9 kJ/mol

**C=CC[C@H]1S[C@@H]1CN**
→ C=CCS/C=C/CN: activation energy 235 ± 9 kJ/mol
→ C=C/C=C/C(S)CN: activation energy 238 ± 2 kJ/mol
→ C=CC/C(S)=C/CN: activation energy 241 ± 9 kJ/mol
→ C=CC/C=C(\S)CN: activation energy 246 ± 9 kJ/mol
→ C=C/C=C\C(S)CN: activation energy 247 ± 2 kJ/mol
→ C=CCC(S)/C=C/N: activation energy 260 ± 2 kJ/mol
→ C=CCC(S)/C=C\N: activation energy 269 ± 2 kJ/mol
→ C=CC.NCC1=CS1: activation energy 297 ± 2 kJ/mol

**C=CC(S)SC.CC1CCSC1**
→ CS[C@H](S)CC[C@@H]1CSC[C@H]1C: activation energy 369 ± 4 kJ/mol

**C=CN(O)S.COC(C)(N)O**
→ CO[C@](C)(N)O[C@H](C)N(O)S: activation energy 198 ± 3 kJ/mol
→ CO[C@](C)(O)N[C@@H](C)N(O)S: activation energy 246 ± 3 kJ/mol